Loss of fluoromethane, calculated barrier (gas phase, no zero-point energy; closed-shell steps only)

barrier in kcal/mol
N#CC(O)(CF)Cc1ccc(C(F)(F)F)cc1>>CF.N#CC(=O)Cc1ccc(C(F)(F)F)cc1  108.3 ± 1.2
CNC(F)COC>>CF.COCC=N  96.7 ± 0.5
CCCC(O)(C#N)CF>>CCCC(=O)C#N.CF  107.5 ± 0.6
N#CC(O)(Cl)CF>>CF.N#CC(=O)Cl  103.3 ± 0.5
N#CC(O)(CF)CCF>>CF.N#CC(=O)CCF  110.3 ± 0.6
CC(N)(CF)C(Cl)=C=O>>CC(=N)C(Cl)=C=O.CF  82.3 ± 2.1